Lowest calculated barriers found (gas phase, no zero-point energy; reactants and products apart; closed-shell steps only)

product, reaction energy, barrier (kcal/mol)

Start: CC(=O)NPO.Cc1nsc(C(=O)Cl)n1
C=C(NPO)OC1(C(=O)Cl)NC(C)=NS1	30.2 ± 1.1	44.5 ± 1.1  (addition)
CC(=O)NP(O)N1SC(C(=O)Cl)=NC1C	-6.3 ± 1.1	47.9 ± 1.1  (addition)


Start: C=C1C[C@H](C)CO[C@@]1(F)CS
C=C1CC(C)CO/C1=C\S.F	16.4 ± 0.8	47.7 ± 0.8  (loss of hydrogen fluoride)
C=S.CC1=C(F)OCC(C)C1	29.0 ± 0.8	48.0 ± 0.8
C/C(CC(C)C=O)=C(/F)CS	9.0 ± 0.8	66.1 ± 0.8
C=C(CC(C)CO)/C(F)=C/S	17.3 ± 0.8	76.8 ± 0.8
C=CCOC(F)(CS)C(=C)C	23.7 ± 0.8	105.9 ± 0.8
C=C1C[C@H](C)CO[C@@H]1F.C=S	29.6 ± 0.8	111.7 ± 0.8


Start: C/C(N)=C/[SiH](O)ON
CC(=N)C[SiH](O)ON	-0.7 ± 0.6	49.4 ± 0.6
C/C(N)=C/[Si](N)(O)O	-76.1 ± 0.6	51.3 ± 0.6
C.N=C=C[SiH](O)ON	25.0 ± 0.6	105.7 ± 0.6  (loss of methane)


Start: COCC1=C(N)C(C)(F)CN1
COCc1[nH]cc(C)c1N.F	-5.4 ± 0.8	32.6 ± 0.8  (loss of hydrogen fluoride)
C=C1NCC(C)(F)C1=N.CO	12.7 ± 0.8	49.2 ± 0.8  (loss of methanol)
COC[C@]12NC[C@@](C)(F)[C@H]1N2	13.6 ± 0.8	79.0 ± 2.1


Start: NC/C(F)=C\C=O
N/C=C(F)/C=C\O	0.9 ± 0.5	30.6 ± 0.5  ([1,5] hydrogen shift)
O/C=C\C1(F)CN1	13.1 ± 0.5	35.4 ± 0.5
OC1C=C(F)CN1	-2.7 ± 0.5	37.2 ± 0.5
NCC1(F)C=CO1	20.4 ± 0.5	43.5 ± 0.5  (ring closure (ring of 4))
O=CCC1(F)CN1	11.9 ± 0.5	67.6 ± 0.5
NCC(F)=C=CO	25.3 ± 0.5	68.6 ± 0.5  ([1,3] hydrogen shift)
F.NCC#CC=O	30.2 ± 0.5	77.7 ± 0.5  (loss of hydrogen fluoride)
F.NC=C=CC=O	22.6 ± 0.5	80.8 ± 0.5  (loss of hydrogen fluoride)


Start: C/N=C1/COP(C)CC1Br
Br.C=NC1=CCP(C)OC1	16.7 ± 0.8	46.9 ± 0.7  (loss of hydrogen bromide)
Br.C/N=C1\C=CP(C)OC1	14.9 ± 0.8	48.6 ± 0.7  (loss of hydrogen bromide)
C/N=C1/COP(C)C1CBr	-1.0 ± 0.7	59.2 ± 0.8
C=PCC(Br)/C(CO)=N\C	31.0 ± 0.7	62.9 ± 0.7
CNC1=COP(C)CC1Br	-3.0 ± 0.7	63.3 ± 0.7  ([1,3] hydrogen shift)
C=N/C(=C/Br)COP(C)C	18.8 ± 0.7	89.1 ± 2.1